Lowest calculated barriers found (gas phase, no zero-point energy; reactants and products apart; closed-shell steps only)

CNCC(C)(NC)OCO
→ C/N=C(\C)CNC.OCO: activation energy 201 ± 3 kJ/mol, reaction energy 68 ± 3 kJ/mol
→ C=O.CNCC(C)(O)NC: activation energy 219 ± 3 kJ/mol, reaction energy 87 ± 3 kJ/mol  (loss of formaldehyde)
→ CN(C)CC(C)(N)OCO: activation energy 405 ± 3 kJ/mol, reaction energy 15 ± 3 kJ/mol

CN1C[C@@]2(C)C[C@@H]1S2
→ CN1C=CC(C)(S)C1: activation energy 122 ± 3 kJ/mol, reaction energy -30 ± 2 kJ/mol
→ C=CN(C)CC(C)=S: activation energy 139 ± 3 kJ/mol, reaction energy 30 ± 3 kJ/mol

CO/C(C)=C(/N)C(C)Cl
→ C/C=C(\N)C(C)(Cl)OC: activation energy 126 ± 3 kJ/mol, reaction energy -13 ± 3 kJ/mol  ([1,3] shift of a group)
→ C=C(OC)C(=N)C(C)Cl.[H][H]: activation energy 288 ± 3 kJ/mol, reaction energy 124 ± 3 kJ/mol  (loss of hydrogen)
→ CC(=O)[C@@](C)(N)[C@@H](C)Cl: activation energy 317 ± 9 kJ/mol, reaction energy -99 ± 3 kJ/mol  ([1,3] shift of a group)
→ CO/C(C)=C(/[NH3+])[C-](C)Cl: activation energy 329 ± 3 kJ/mol, reaction energy 266 ± 3 kJ/mol  ([1,3] hydrogen shift)

C=CC(=O)CO.OC12CN1C2
→ C=CC(O)(CO)OC12CN1C2: activation energy 153 ± 3 kJ/mol, reaction energy -24 ± 3 kJ/mol  (addition)

CC(C)(CO)C/C=C/Cl
→ CC1(C)COC(CCl)C1: activation energy 236 ± 3 kJ/mol, reaction energy -51 ± 3 kJ/mol
→ CC1(C)CCC(Cl)OC1: activation energy 287 ± 3 kJ/mol, reaction energy -76 ± 3 kJ/mol
→ C=O.CC(C)C/C=C/Cl: activation energy 396 ± 3 kJ/mol, reaction energy 86 ± 3 kJ/mol  (loss of formaldehyde)

C=C(Cl)CO.O=C=CS
→ O=C1C[C@@](Cl)(CO)[C@H]1S: activation energy 91 ± 3 kJ/mol, reaction energy -124 ± 3 kJ/mol  ([2+2] cycloaddition)
→ CC(Cl)(CO)C(=O)C=S: activation energy 92 ± 3 kJ/mol, reaction energy -107 ± 3 kJ/mol  (addition)
→ O=C(C=S)CC(Cl)CO: activation energy 107 ± 3 kJ/mol, reaction energy -121 ± 3 kJ/mol  (addition)
→ C=C(Cl)CC(S)C(=O)O: activation energy 118 ± 3 kJ/mol, reaction energy -198 ± 3 kJ/mol
→ CC(Cl)(CO)SC=C=O: activation energy 146 ± 3 kJ/mol, reaction energy -119 ± 3 kJ/mol  (addition)
→ C=C(Cl)COC(=O)CS: activation energy 158 ± 3 kJ/mol, reaction energy -159 ± 3 kJ/mol  (addition)
→ CC(Cl)(CO)OC#CS: activation energy 188 ± 3 kJ/mol, reaction energy 38 ± 3 kJ/mol  (addition)